Loss of ketene, calculated barrier (gas phase, electronic energies; closed-shell steps only; machine-learned potential)

barrier in kJ/mol
- C#COC(N)NC → C=C=O.CNC=N: 18 ± 2
- C#COC(C)(O)CC → C=C=O.CCC(C)=O: 73 ± 1
- C#COC(C)(O)CC → C/C=C(/C)O.C=C=O: 126 ± 1
- C=CC(C(C)=O)C(C)C → C/C=C/C(C)C.C=C=O: 288 ± 2
- CC(=O)CC(C)(C)O → C=C=O.CC(C)(C)O: 396 ± 1
- CN=C=C=NCC=O → C/N=C\C#N.C=C=O: 178 ± 3
- C=C(O)ON(CC)C(C)=O → C=C=O.CCN(O)C(C)=O: 201 ± 3
- C#COC(C)(O)CC → C=C(O)CC.C=C=O: 124 ± 1
- CC(=O)C(N)C#N → C=C=O.N=C=CN: 314 ± 2
- C#CC(C)(C)CC=O → C=C=C(C)C.C=C=O: 274 ± 1
- C=C(O)ON(CC)C(C)=O → C=C=O.CC/[N+]([O-])=C(\C)O: 96 ± 3